Loss of water: 6 computed examples (electronic energies, gas phase; products apart, ions in contact; closed-shell steps only; from a machine-learned potential, ±0.6 kcal/mol)

(barrier, reaction energy; kcal/mol)
CC(O)(O)C1NO1 → C=C(O)C1NO1.O: 72.9, 19.2
C[C@@H](O)N1C(=O)[C@]12C=NC(F)=C2Br → C=CN1C(=O)C12C=NC(F)=C2Br.O: 75.8, 17.9
O=C(O)C([O-])C(=O)CC(F)(F)F → O.O=C1OC1/C([O-])=C/C(F)(F)F: 43.8, 16.5
C[C@@H]1CC[C@@H](Cl)[C@@H](O)C1 → C[C@H]1C=C[C@H](Cl)CC1.O: 81.4, 16.1
OC1(Cl)C=CCSC1 → ClC1=CC=CSC1.O: 67.0, 9.8
CCC(O)SC(F)F → C/C=C\SC(F)F.O: 70.6, 13.6